Substituent effects on [R]C(CO)CCCl (loss of formaldehyde), calculated (gas phase, electronic energies; products apart; closed-shell steps only; lowest routes found; ±0.03 eV)

R = propargyl: C#CCC(CO)CCCl → C#CCCCCCl.C=O

| R | barrier relative to R = H (eV) | reaction energy (eV) |
|---|---|---|
| tert-butyl | -0.13 | 0.69 |
| 4-pyridyl | -0.01 | 0.85 |
| H | 0.00 | 0.80 |
| cyclobutyl | 0.02 | 0.79 |
| propargyl | 0.08 | 0.85 |
(R = H: 4.03 eV)